Loss of water, calculated reaction energy and barrier (gas phase, electronic energies; products apart; closed-shell steps only; machine-learned potential, ±0.02 eV)

reaction energy, barrier in eV
C=C(S)C(C)(O)O | C=C(O)C(=C)S.O | 0.80 | 3.14
C[C@@]1(O)COCO[C@@]1(O)S | CC1=COCOC1(O)S.O | 0.50 | 3.15
C[C@@]1(O)COCO[C@@]1(O)S | CC1(O)COCOC1=S.O | 0.39 | 1.83
CC[C@@H](C)[C@H](O)[SiH3] | CC/C(C)=C\[SiH3].O | 0.18 | 2.87
CCC/C(=C/NC)CO | C=[NH+][CH-]C(=C)CCC.O | 1.50 | 2.56
OCN=C1CC1 | C=NC1=CC1.O | 1.24 | 2.89